Lowest calculated barriers found (gas phase, no zero-point energy; reactants and products apart; closed-shell steps only)

**CCC1=NCNCC1=N**

| product | barrier (kcal/mol) | reaction energy (kcal/mol) |
|---|---|---|
| CCC1=C(N)CNC=N1 | 62.5 ± 0.6 | -6.3 ± 0.6 |
| C=N.C=NC(=C=N)CC | 67.4 ± 0.6 | +53.6 ± 0.6 |
| CCC1=NCN2CC12N | 73.8 ± 0.6 | +11.5 ± 0.6 |
| C=NC/N=C(\C=N)CC | 81.0 ± 0.7 | +23.7 ± 0.6 |
| C=NCC(=N)C(=N)CC | 97.8 ± 0.7 | +11.6 ± 0.6 |
| CC/C(C#N)=N/CNC | 102.2 ± 0.7 | +9.2 ± 0.6 |

* * *

**C=[N+]([O-])O/C([O-])=C/C(F)(F)F**

| product | barrier (kcal/mol) | reaction energy (kcal/mol) |
|---|---|---|
| [CH]N(O)O/C([O-])=C/C(F)(F)F | 59.4 ± 0.8 | +31.4 ± 0.8 |

* * *

**C[C@@H]1OCC=C2C[C@H](N)[C@@H]21**

| product | barrier (kcal/mol) | reaction energy (kcal/mol) |
|---|---|---|
| C=C1CCO[C@@H](C)[C@H]1C=N | 35.2 ± 0.7 | -15.6 ± 0.7 |
| CC1C=C(CC=N)CCO1 | 48.4 ± 2.1 | -16.0 ± 0.7 |
| C/C=C1\C(=C/CO)CC1N | 78.0 ± 0.7 | +7.1 ± 0.7 |
| CC1=CCO[C@@H](C)[C@H]1C=N | 82.9 ± 0.7 | -18.4 ± 0.7 |

* * *

**COC(=C=O)C(=N)CCP**

| product | barrier (kcal/mol) | reaction energy (kcal/mol) |
|---|---|---|
| COC#CO.N#CCCP | 52.5 ± 0.7 | +42.7 ± 0.7 |
| COC(=C=O)/C(N)=C/CP | 66.0 ± 0.7 | +3.0 ± 0.7 |
| COC(=C=O)/C(N)=C\CP | 66.4 ± 0.7 | +6.0 ± 0.7 |
| C=O.N=C(C#CO)CCP | 68.2 ± 0.7 | +33.1 ± 0.7 |

* * *

**C1=CCSP2CC=12**

| product | barrier (kcal/mol) | reaction energy (kcal/mol) |
|---|---|---|
| C=CC#CCP=S | 8.7 ± 0.5 | -13.3 ± 0.5 |
| C1#CCPSC=C1 | 41.3 ± 0.5 | -9.2 ± 0.5 |
| C#CC1=PC1.C=S | 46.8 ± 0.5 | +45.0 ± 0.5 |

* * *

**CCC1=CC(C)(N)NO1**

| product | barrier (kcal/mol) | reaction energy (kcal/mol) |
|---|---|---|
| CCC(=O)[C@@H]1N[C@]1(C)N | 44.3 ± 2.1 | -24.8 ± 0.6 |
| CCc1cc(C)no1.N | 48.8 ± 0.6 | -14.0 ± 0.6 |
| CC/C(=C/C(C)=N)ON | 56.4 ± 0.6 | +14.3 ± 0.6 |
| C=C(CC)O/N=C(/C)N | 68.6 ± 0.7 | -1.9 ± 0.6 |
| C=C(CC)O/N=C(\C)N | 74.5 ± 0.7 | +2.1 ± 0.6 |
| CC[C@@H]1ON[C@@]2(C)N[C@@H]12 | 88.1 ± 0.6 | +15.8 ± 0.6 |

* * *

**CN1CCNC1(F)Cl**

| product | barrier (kcal/mol) | reaction energy (kcal/mol) |
|---|---|---|
| CN1CCN=C1F.Cl | 10.8 ± 0.6 | +10.1 ± 0.6 |
| CN1CCN=C1Cl.F | 30.9 ± 0.6 | +9.4 ± 0.6 |
| C/N=C(\F)NCCCl | 65.2 ± 0.6 | +0.3 ± 0.6 |
| CN(CCCl)C(=N)F | 66.5 ± 0.6 | +0.2 ± 0.6 |
| CNCC/N=C(\F)Cl | 67.3 ± 0.6 | +18.0 ± 0.6 |
| CCl.FC1=NCCN1 | 71.1 ± 0.6 | +12.2 ± 0.6 |
| CF.ClC1=NCCN1 | 88.4 ± 0.6 | +18.4 ± 0.6 |

* * *

**CC(=O)C(Cl)Br.O=CC#CBr**

| product | barrier (kcal/mol) | reaction energy (kcal/mol) |
|---|---|---|
| C[C@@](O)(C(Br)=C=C=O)[C@@H](Cl)Br | 34.6 ± 0.8 | -26.5 ± 0.8 |
| C[C@@](O)(C(Br)=C=C=O)[C@H](Cl)Br | 35.8 ± 0.8 | -24.9 ± 0.8 |
| C=C(O/C(Br)=C/C=O)C(Cl)Br | 38.6 ± 0.8 | -26.3 ± 0.8 |
| CC(=O)C(Cl)(Br)C(Br)=C=CO | 63.4 ± 0.8 | -21.8 ± 0.8 |